Computed reactions, easiest found (gas phase, no zero-point energy; products apart)

reaction, barrier, reaction energy (eV)
C=CCOC#CCC>>C=CCC(=C=O)CC,0.81 ± 0.01,-1.68 ± 0.01
C=CCOC#CCC>>C=C=C.CCC=C=O,1.87 ± 0.01,-0.17 ± 0.02
C=CCOC#CCC>>C=C/C=[O+]\[C-]=C\CC,2.70 ± 0.01,1.36 ± 0.09